Isomers by computed energy, kcal/mol (gas phase, electronic energies; best shapes found; ±0.6 kcal/mol)

N=C1SN[C@@H]2CCC[C@H]12 < N=C1SN[C@@H]2CC[C@H]1C2 ≈ NSC1=N[C@@H]2CC[C@H]1C2 < N=C(SN)C1C=CCC1 < NSC1=N[C@@H]2CCC[C@H]12 < NS[C@@]1(N)[C@@H]2C=CC[C@@H]21
0.0, 2.9, 2.9, 9.7, 17.1, 26.3